Retro-[2+2] cycloaddition: 10 computed examples (gas phase, no zero-point energy; products apart; closed-shell steps only; machine-learned potential)

(barrier, reaction energy; kJ/mol)
C=C[C@H]1OO[C@@H]1C>>C=CC=O.CC=O  108 ± 8  -248 ± 1
C[C@H]1C(=O)[C@H](N)[C@H]1Cl>>C/C=C\Cl.NC=C=O  197 ± 2  +133 ± 2
NC(=O)[C@H](N)[C@@H]1CC(F)(F)O1>>C=CC(N)C(N)=O.O=C(F)F  210 ± 3  +43 ± 3
C[C@H]1C[C@@](O)(Cl)O1>>C=CC.O=C(O)Cl  216 ± 2  -5 ± 2
C=C(C)[C@]1(C=O)OC[C@@H]1O>>C=C(C)/C(C=O)=C\O.C=O  243 ± 9  +15 ± 2
CC(C)(N)C#CC1=CC(O)O1>>C#CC#CC(C)(C)N.O=CO  248 ± 3  -5 ± 3
C[C@H]1C[C@H](CO)O1>>C=CCO.CC=O  250 ± 1  +47 ± 1
C[C@]1(Cl)OC[C@H]1C#CS>>C=CC#CS.CC(=O)Cl  253 ± 3  -12 ± 3
CS[C@H]1OC[C@@H]1C>>C=CC.CSC=O  263 ± 2  -6 ± 2
P[C@]1(S)NC[C@@H]1S>>C=N.P/C(S)=C\S  324 ± 9  +62 ± 2